Calculated barriers (gas phase, electronic energies; relative to separate molecules; closed-shell steps only; ±3 kJ/mol)

CNOC#C/N=C\[SiH3]
→ C=N.O=C=C/N=C\[SiH3]: activation energy 42 kJ/mol
→ CNOC=C=NC=[SiH2]: activation energy 151 kJ/mol
BC(N)=C=N.O=CC1(F)CC1
→ B[C@](N)(C#N)[C@@H](O)C1(F)CC1: activation energy 31 kJ/mol
→ N#CC(=[NH2+])[BH2-]C(O)C1(F)CC1: activation energy 31 kJ/mol
→ BC(=C=N)NC(O)C1(F)CC1: activation energy 119 kJ/mol
→ BC(N)=C=NC(O)C1(F)CC1: activation energy 154 kJ/mol
CCN(CO)CONC
→ C=O.CCNCONC: activation energy 176 kJ/mol
→ C=N.CCN(CO)CO: activation energy 251 kJ/mol
→ C=C.CNOCNCO: activation energy 317 kJ/mol
→ C/C=N\CO.CNOC: activation energy 365 kJ/mol